Easiest reactions found, calculated (gas phase, no zero-point energy; products apart; closed-shell steps only; machine-learned potential, ±2 kJ/mol)

reaction, barrier, reaction energy (kJ/mol)
N#CCC(N)B(O)O>>C=C=N.N=CB(O)O  236  197
N#CCC(N)B(O)O>>N.N#C/C=C/B(O)O  258  64
N#CCC(N)B(O)O>>N=C1CC(N)B(O)O1  271  29
N#CCC(N)B(O)O>>NC1C/C1=N/B(O)O  279  119
N#CCC(N)B(O)O>>CC#N.N=CB(O)O  318  80
N#CCC(N)B(O)O>>N#CCCN.O=BO  324  115
N#CCC(N)B(O)O>>N=C1CC(B(O)O)N1  408  90